Calculated reactions (electronic energies, gas phase; products apart; machine-learned potential, ±0.8 kcal/mol)

C/C=C(\[C@@H](C)O)[C@:1](NC)([F:2])[PH2:3]>>C/C=C(\C(C)O)[C:1](NC)=[PH:3].[FH:2]
broken C1–F2, P3–H4; formed F2–H4
ΔE = 5.3 kcal/mol   activation energy 19.8 kcal/mol

C/C=C(/[C@](F)(P)NC)[C@@H:1]([CH3:2])[OH:3]>>C/C=C(/C(F)(P)NC)[CH:1]=[O:3].[CH4:2]
broken C1–C2, O3–H4; formed C2–H4
ΔE = 10.7 kcal/mol   activation energy 91.2 kcal/mol